Calculated reaction energies (electronic energies, gas phase; products apart; ±2 kJ/mol)

CC(=N)CC(=[NH:1])[OH:2] → CC(=N)CC([NH2:1])=[O:2] ([1,3] hydrogen shift): broken O2–H3; formed N1–H3; reaction energy -57 kJ/mol

CC(=[NH:1])[CH2:2][C:3](=N)[OH:4] → CC([NH2:1])=[CH2:2].N=[C:3]=[O:4] (loss of isocyanic acid): broken C2–C3, O4–H5; formed N1–H5; reaction energy +31 kJ/mol

N=C(O)CC([CH3:1])=[NH:2] → N=C(O)CC(=[CH2:1])[NH2:2] ([1,3] hydrogen shift): broken C1–H3; formed N2–H3; reaction energy +13 kJ/mol

CC(=N)[CH2:1][C:2](=N)[OH:3] → CC(=N)[CH:1]=[C:2]=N.[OH2:3] (loss of water): broken C1–H4, C2–O3; formed O3–H4; reaction energy +129 kJ/mol

C[C:1](=[NH:2])[CH2:3]C(=N)O → C[C:1]#[N:2].N=C(O)[CH3:3] (fragmentation): broken C1–C3, N2–H4; formed C3–H4; reaction energy +15 kJ/mol